Isomers, calculated energies in kcal/mol (gas phase, no zero-point energy; best shapes found)

N#CCc1ccc(C(F)F)o1  0.0
N#C/C=C1\C=CC(C(F)F)O1  6.4 ± 0.8
N#CCC(=O)/C=C\C=C(F)F  14.8 ± 0.8
C=C1C=CC(C#N)(C(F)F)O1  16.9 ± 0.8
N#CC=C=C/C=C(\O)C(F)F  34.6 ± 0.8

O/C=C1/CCC=N1  0.0
OCC1=NC=CC1  2.5 ± 0.5
O/C=C1\CCC=N1  2.7 ± 0.5
OCC1C=CC=N1  3.1 ± 0.5
OCC1=CCC=N1  4.4 ± 0.5
C1=NC2(CC1)CO2  16.4 ± 0.5

CSCOC(=O)CC(=O)O  0.0
CSCO/C(O)=C/C(=O)O  8.7 ± 0.7
CSCOC(=O)C=C(O)O  16.1 ± 0.7

C=CC(C#CC)OC  0.0
C=C=CC(C=C)OC  1.1 ± 0.3
C=C=C1[C@@H](C)[C@@H]1OC  14.7 ± 0.3
CC#CC(C)[C]OC  36.2 ± 0.3

C/C=C(\CNC=O)C(=N)N  0.0
C[C@@H]1[C@@H]2NC[C@@]1(C(=N)N)O2  28.7 ± 0.7
C=CC1(C(=N)N)C[NH2+][CH-]O1  83.3 ± 0.7

CC(C)COC(=O)CC(N)=O  0.0
CC(C)COC(=O)/C=C(\N)O  11.8 ± 0.8
CC(C)COC(=O)CC(=N)O  13.0 ± 0.8
CC(C)CO/C(O)=C\C(N)=O  24.1 ± 0.8

N=C1COC(Cl)C1  0.0
NC1=C(Cl)COC1  6.2 ± 0.5
N=C1COCC1Cl  7.2 ± 0.5
C=C(Cl)C(=N)CO  8.8 ± 0.5
COCC(Cl)C#N  11.0 ± 0.5

C=NP1[C@@H](O)C[C@H](C=O)[C@@H]1C  0.0
C=NP(C=O)[C@@H](C)[C@H](C)C=O  12.1 ± 0.8
C=[NH+][P-][C@@H](C)[C@@H](C=O)CC=O  25.0 ± 0.8

C/C=C/c1ccc(C2CC2)o1  0.0
c1cc(C2CC2)oc1C1CC1  10.3 ± 0.4
O/C(=C\C=C=C1CC1)C1CC1  55.6 ± 0.4
CC/C=C1\C=C=C(C2CC2)O1  59.1 ± 0.5

CC/N=C1/OCCC(N)C1=O  0.0
C=CC(N)C(=O)/C(O)=N\CC  6.0 ± 0.8
CC/N=C1/NC(CCO)C1=O  13.1 ± 0.8
CCN1[C@@H]2OCC[C@@]1(N)C2=O  15.2 ± 0.8
CC/N=C(/OCC)C(=O)C=N  19.0 ± 0.8
C=COC(=N/CC)/C(O)=C\N  23.0 ± 0.8